Computed reactions, easiest found (gas phase, no zero-point energy; reactants and products apart; ±0.7 kcal/mol)

reaction, reaction energy, barrier (kcal/mol)
C=C1[C@H](C)N[C@@H](C)N1C>>[CH2-][N+]1=C(C)[C@H](C)N[C@H]1C  27.2  51.5
C=C1[C@H](C)N[C@@H](C)N1C>>C=C(NC)C(C)/N=C/C  8.3  66.7
C=C1[C@H](C)N[C@@H](C)N1C>>C=CC(=C)N(C)C(C)N  20.3  72.3
C=C1[C@H](C)N[C@@H](C)N1C>>C/C=N/C(C)/C(C)=N\C  10.9  76.1
C=C1[C@H](C)N[C@@H](C)N1C>>C=CN(C)C(=C)C(C)N  17.8  83.0
C=C1[C@H](C)N[C@@H](C)N1C>>C=CN(C)C(C)/N=C\C  19.2  110.1
NC(N)=C/C(O)=C(/F)CO>>N=C(N)/C=C(/O)C(F)CO  -6.5  23.7
NC(N)=C/C(O)=C(/F)CO>>N=C(N)C=C=C(F)CO.O  27.3  48.5
NC(N)=C/C(O)=C(/F)CO>>NC(N)C1OCC(F)=C1O  7.8  81.6
NCC(O)S.O=CC/C=C\Cl>>O[C@@H](C/C=C\Cl)NC[C@H](O)S  -14.1  30.1
NCC(O)S.O=CC/C=C\Cl>>NC[C@H](O)S[C@@H](CCl)CC=O  -22.4  47.9
C=C=C=C[SiH3].FC1NO[SiH2]1>>C=C=C(C[SiH3])[Si@H]1ON[C@H]1F  -45.2  28.2
C=C=C=C[SiH3].FC1NO[SiH2]1>>F[C@H]1NO[Si@@H]1CC#CC[SiH3]  -44.0  40.3